Calculated relative energies of isomers, kcal/mol (gas phase, no zero-point energy; best shapes found; ±0.6 kcal/mol)

NC(=O)Nc1ccc(F)cc1 < N/C(O)=N\c1ccc(F)cc1 < N=C(O)Nc1ccc(F)cc1 < NC(=O)/N=C1/C=CC(F)=CC1
0, 11, 14, 27

---

CC1=CC(C)CCS1 < C[C@@H]1SCC[C@H]2C[C@H]21 < C=CC(C)CC(C)=S < C=CSC(C)/C=C\C
0, 14, 20, 25

---

FC[Br+][Al-]([Cl])([Cl])[Cl] < FC[Cl+][Al-]([Cl])([Cl])[Br] < F[CH](Br)[Al-]([Cl])([Cl])[ClH+] < F[CH2][Al-]([Cl])([Cl])[Br+]Cl
0, 1, 42, 63

---

CN[C@@H](C)[C@@H](F)OC < CNCCC(F)OC < C[NH2+]C(C)[C-](F)OC
0, 2, 65